Calculated reactions (gas phase, electronic energies; relative to the pair in contact; products in contact; machine-learned potential, ±2 kJ/mol)

C[O-:3].N#CC[CH2:1][Br:2] → C[O:3][CH2:1]CC#N.[Br-:2] (substitution at carbon): broken C1-Br2; formed C1-O3; activation energy 17 kJ/mol   energy change -201 kJ/mol

C[O-:2].N#CC[CH2:1]Br → C[OH:2].N#CC[CH-:1]Br (hydrogen transfer between molecules): broken C1-H3; formed H3-O2; activation energy 40 kJ/mol   energy change 31 kJ/mol

* * *

C[O-:2].O=C(CCBr)[CH3:1] → C[OH:2].[O-]C(CCBr)=[CH2:1] (hydrogen transfer between molecules): broken C1-H3; formed H3-O2; activation energy 6 kJ/mol   energy change -50 kJ/mol

* * *

Br[CH2:1]C1CO1.C[O-:2] → Br[CH-:1]C1CO1.C[OH:2] (hydrogen transfer between molecules): broken C1-H3; formed H3-O2; activation energy 13 kJ/mol   energy change 3 kJ/mol

C1OC1[CH2:1][Br:2].C[O-:3] → C[O:3][CH2:1]C1CO1.[Br-:2] (substitution at carbon): broken C1-Br2; formed C1-O3; activation energy 14 kJ/mol   energy change -211 kJ/mol

C1O[CH:3]1[CH2:1][Br:2].C[O-:4] → C1O[C:3]1=[CH2:1].C[OH:4].[Br-:2] (loss of bromide): broken C1-Br2, C3-H5; formed H5-O4; activation energy 16 kJ/mol   energy change -141 kJ/mol

BrC[CH:1]1C[O:2]1.C[O-:3] → C[O:3][CH:1](CBr)C[O-:2] (two become one): broken C1-O2; formed C1-O3; activation energy 44 kJ/mol   energy change -105 kJ/mol

C[O-:5].O1[CH:3]([CH2:1][Br:2])[CH2:4]1 → C[O:5][CH:3]1O[CH2:4][CH2:1]1.[Br-:2] (exchange): broken C1-Br2, C3-C4; formed C1-C4, C3-O5; activation energy 184 kJ/mol   energy change -250 kJ/mol

* * *

C[O-:2].Clc1ccc([CH2:1]Br)cc1 → C[OH:2].Clc1ccc([CH-:1]Br)cc1 (hydrogen transfer between molecules): broken C1-H3; formed H3-O2; activation energy 25 kJ/mol   energy change -10 kJ/mol

C[O-:2].Clc1ccc(CBr)[cH:1]c1 → C[OH:2].Clc1ccc(CBr)[c-:1]c1 (hydrogen transfer between molecules): broken C1-H3; formed H3-O2; activation energy 31 kJ/mol   energy change 26 kJ/mol

C[O-:4].Clc1ccc([CH2:1][Br:2])[cH:3]c1 → C[O:4][CH:3]1C=C(Cl)C=CC1=[CH2:1].[Br-:2] (exchange): broken C1-Br2; formed C3-O4; activation energy 38 kJ/mol   energy change -51 kJ/mol

C[O-:2].Clc1ccc(CBr)c[cH:1]1 → C[OH:2].Clc1ccc(CBr)c[c-:1]1 (hydrogen transfer between molecules): broken C1-H3; formed H3-O2; activation energy 39 kJ/mol   energy change 27 kJ/mol

* * *

C=[O+:2][CH3:3].CC(CCBr)=[O:1] → C/C(CCBr)=[O+:1]\[CH3:3].C=[O:2] (substitution at carbon): broken O2-C3; formed O1-C3; activation energy 42 kJ/mol   energy change -46 kJ/mol

* * *

BrC[c:1]1cccc[cH:2]1.[O+](=[CH2:3])[CH3:4] → BrC[C:1]1([CH2:3][O+]=[CH2:4])C=CC=C[CH2:2]1 (addition): broken C4-H5; formed C1-C3, C2-H5; activation energy 104 kJ/mol   energy change 57 kJ/mol

* * *

Br[CH2:1]Br.C[O+:3]=[CH2:2] → C[O+:3]([CH:1](Br)Br)[CH3:2] (addition): broken C1-H4; formed C1-O3, H4-C2; activation energy 147 kJ/mol   energy change -11 kJ/mol

Br[CH2:1][Br:2].C[O+]=[CH2:3] → CO[CH2:3][CH+:1]Br.[BrH:2] (exchange): broken C1-Br2, C1-H4; formed C1-C3, Br2-H4; activation energy 221 kJ/mol   energy change 77 kJ/mol

Br[CH2:1]Br.C=[O+:2][CH3:3] → Br[CH+:1]Br.C=[O:2].[CH4:3] (loss of methane): broken C1-H4, O2-C3; formed H4-C3; activation energy 251 kJ/mol   energy change 105 kJ/mol

* * *

C[O+]=[CH2:4].F[CH2:3][CH2:1][Br:2] → CO[CH2:4][Br:2].F[CH+:3][CH3:1] (exchange): broken C1-Br2, C3-H5; formed C1-H5, Br2-C4; activation energy 183 kJ/mol   energy change 100 kJ/mol